Calculated reactions, lowest barriers found (gas phase, no zero-point energy; products apart, ions in contact; closed-shell steps only; machine-learned potential)

**CCC(N)ONC**
→ CCC=N.CNO: reaction energy 80 ± 2 kJ/mol   Ea = 225 ± 2 kJ/mol
→ C=N.CCC(N)O: reaction energy -65 ± 2 kJ/mol   Ea = 261 ± 2 kJ/mol
→ C/C=C/ONC.N: reaction energy 91 ± 2 kJ/mol   Ea = 331 ± 2 kJ/mol  (loss of ammonia)

**C[C@@]1(N)O[C@@](F)(N=S)S1**
→ CC(N)=O.FC(=S)N=S: reaction energy 5 ± 9 kJ/mol   Ea = 68 ± 9 kJ/mol  (retro-[2+2] cycloaddition)
→ CC(N)=S.O=C(F)N=S: reaction energy -28 ± 9 kJ/mol   Ea = 76 ± 9 kJ/mol  (retro-[2+2] cycloaddition)
→ CC1(N)OC(F)=NSS1: reaction energy -167 ± 9 kJ/mol   Ea = 111 ± 9 kJ/mol  ([1,3] shift of a group)

**N#CC[C@@]([SiH3])(CS)[C@@H](N)Cl**
→ N#CCC([SiH3])(C=[NH2+])CS.[Cl-]: reaction energy 53 ± 3 kJ/mol   Ea = 105 ± 3 kJ/mol  (dissociation)
→ N=C1C[C@]([SiH3])([C@@H](N)Cl)CS1: reaction energy -26 ± 3 kJ/mol   Ea = 251 ± 3 kJ/mol
→ C=C=N.NC(Cl)/C([SiH3])=C\S: reaction energy 197 ± 3 kJ/mol   Ea = 289 ± 3 kJ/mol
→ C=C=N.N/C(Cl)=C(\[SiH3])CS: reaction energy 190 ± 3 kJ/mol   Ea = 305 ± 3 kJ/mol

**CC[C@@H]1C[Si@H]2C[C@H](C)[C@@H]1N2**
→ CCC[Si@@H]1C[C@@H](CC)C=N1: reaction energy 19 ± 3 kJ/mol   Ea = 415 ± 3 kJ/mol

**CC(C)(CCN)CPN**
→ C=N.CC(C)(C)CPN: reaction energy 81 ± 3 kJ/mol   Ea = 438 ± 3 kJ/mol

**BN(CC)COC**
→ C=[N+]([BH2-]OC)CC: reaction energy -9 ± 2 kJ/mol   Ea = 139 ± 2 kJ/mol  ([1,3] shift of a group)
→ CCN1BCOC1.[H][H]: reaction energy 50 ± 2 kJ/mol   Ea = 243 ± 2 kJ/mol  (loss of hydrogen)
→ BNCOC.C=C: reaction energy 88 ± 2 kJ/mol   Ea = 391 ± 2 kJ/mol  (loss of ethylene)

**C=C(C)/C(=N/C)C(C)=O**
→ C=N/C(C(=C)C)=C(/C)O: reaction energy 16 ± 3 kJ/mol   Ea = 160 ± 3 kJ/mol  ([1,5] hydrogen shift)
→ C=[NH+]/C(C(=C)C)=C(/C)[O-]: reaction energy 55 ± 3 kJ/mol   Ea = 277 ± 3 kJ/mol  ([1,2] hydrogen shift)
→ C.C=NC(=C=O)C(=C)C: reaction energy 117 ± 3 kJ/mol   Ea = 345 ± 3 kJ/mol  (loss of methane)

**C=C=N/C(N)=C\C**
→ C=C1N=C(N)C1C: reaction energy -44 ± 2 kJ/mol   Ea = 143 ± 2 kJ/mol  (ring closure (ring of 4))
→ CC#N.CC=C=N: reaction energy 2 ± 2 kJ/mol   Ea = 181 ± 2 kJ/mol
→ C#C/N=C(/N)CC: reaction energy -2 ± 2 kJ/mol   Ea = 223 ± 2 kJ/mol  ([1,5] hydrogen shift)
→ C=C=NC(=N)CC: reaction energy -17 ± 2 kJ/mol   Ea = 264 ± 2 kJ/mol  ([1,3] hydrogen shift)